Calculated reaction energies (electronic energies, gas phase; reactants and products apart; closed-shell steps only; machine-learned potential, ±0.6 kcal/mol)

CC(N)([C:2](C)=[CH2:1])[C:3]#C[CH3:4] → CC1(N)[C:2](C)([CH3:1])[C:3]1=C=[CH2:4] (rearrangement): broken C4–H5; formed C1–H5, C2–C3; ΔE 16.0 kcal/mol

C=C(C)C(C)(C#C[CH3:2])[NH2:1] → C=C(C)C(C)(C#C[CH2-:2])[NH3+:1] ([1,5] hydrogen shift): broken C2–H3; formed N1–H3; ΔE 56.2 kcal/mol

C=C(C)[C:1](C)([NH2:2])[C:3]#CC → C=C(C)[C:1](C)=[NH:2].CC#[CH:3] (fragmentation): broken C1–C3, N2–H4; formed C3–H4; ΔE 14.8 kcal/mol

C=[C:1]([CH3:2])[C:3](C)(N)C#[C:4]C → C=[C:1]=[CH2:2].C[C:3](N)=C=[CH:4]C (fragmentation): broken C1–C3, C2–H5; formed C4–H5; ΔE 36.1 kcal/mol

C=[C:1](C)[C:2](C)(N)C#C[CH3:3] → C=[CH:1]C.C[C:2](N)=C=C=[CH2:3] (loss of propene): broken C1–C2, C3–H4; formed C1–H4; ΔE 28.3 kcal/mol

C=C(C)C(C)([NH2:1])[C:2]#[C:3]C → C=C(C)C1(C)[NH:1]/[C:2]1=[CH:3]/C (rearrangement): broken N1–H4; formed N1–C2, C3–H4; ΔE 6.1 kcal/mol

---

C/C(C(C(=O)O)=[O:3])=[C:1](/C)S[SH:2] → C/C(=C(\C(=O)O)[OH:3])[C:1]1(C)S[S:2]1 (rearrangement): broken S2–H4; formed C1–S2, O3–H4; ΔE -1.4 kcal/mol

C/C(=C(\C(=O)C(=O)O)[CH3:3])[S:1][SH:2] → CC(C(C(=O)C(=O)O)=[CH2:3])=[S:1].[SH2:2] (loss of hydrogen sulfide): broken S1–S2, C3–H4; formed S2–H4; ΔE 21.3 kcal/mol

C/C(SS)=C(/C)[C:1](=O)[C:2](=O)[OH:3] → C/C(SS)=C(/C)[C:1](=O)[OH:3].[O+]#[C-:2] (loss of carbon monoxide): broken C1–C2, C2–O3; formed C1–O3; ΔE -2.3 kcal/mol

C/C(=C(\SS)[CH3:1])[C:2](=O)[C:3](=O)O → CC(C(SS)=[CH2:1])=[C:2]=O.O=[CH:3]O (loss of formic acid): broken C1–H4, C2–C3; formed C3–H4; ΔE 23.3 kcal/mol

---

C1C[CH2:4]N=[CH:3]1.O=C/[CH:1]=[CH:2]/F → O=C[C@@H:1]([CH2:2]F)[C@H:3]1CC[CH:4]=N1 (addition): broken C4–H5; formed C1–C3, C2–H5; ΔE -23.7 kcal/mol

C1=N[CH2:3]CC1.F/[CH:2]=C/C=[O:1] → F[C@@H:2](/C=C\[OH:1])[C@H:3]1CCC=N1 (addition): broken C3–H4; formed O1–H4, C2–C3; ΔE -22.7 kcal/mol

---

C[S:1][C@:2]1(C)[C@@H](F)[C@@H:3]1C=[S:4] → C[S+:1]1[C-:2](C)C(F)[CH:3]=C[S:4]1 ([2,3] sigmatropic shift): broken C2–C3; formed S1–S4; ΔE 20.7 kcal/mol

CS[C@:1]1([CH3:2])[C@@H](F)[C@@H:3]1C=[S:4] → CS[C:1](C(F)/[CH:3]=C/[SH:4])=[CH2:2] (rearrangement): broken C1–C3, C2–H5; formed S4–H5; ΔE -5.7 kcal/mol

CS[C@]1(C)[C@@H:1](F)[C@@H:2]1[CH:3]=S → CSC(C)([CH2:1]F)[CH:2]=[C:3]=S (rearrangement): broken C1–C2, C3–H4; formed C1–H4; ΔE -5.4 kcal/mol

CS[C@:1]1([CH3:2])[C@@H](F)[C@@H:3]1C=S → CS[C:1](C(F)[CH2:3]C=S)=[CH2:2] (rearrangement): broken C1–C3, C2–H4; formed C3–H4; ΔE -5.4 kcal/mol

C[C@@:3]1([S:2][CH3:1])[C@@H](F)[C@@H:4]1C=[S:5] → C[C:3](C(F)/[CH:4]=C/[S:5][CH3:1])=[S:2] (rearrangement): broken C1–S2, C3–C4; formed C1–S5; ΔE -10.5 kcal/mol

---

C1=CP([C:3]#[N:2])C1.C[C@@H]1C[C@@H]([NH2:1])N1 → C[C@@H]1C[C@@H]([NH:1][C:3](P2C=CC2)=[NH:2])N1 (addition): broken N1–H4; formed N1–C3, H4–N2; ΔE -9.9 kcal/mol

---

NC=[C:2]=CN=[CH2:1] → N/C=[C:2]1\C=N[CH2:1]1 (ring closure (ring of 4)): formed C1–C2; ΔE -10.6 kcal/mol

N[CH:2]=C=CN=[CH2:1] → N[C:2]#C/C=N\[CH3:1] ([1,5] hydrogen shift): broken C2–H3; formed C1–H3; ΔE -1.3 kcal/mol

C=[N:1]C=C=C[NH2:2] → C=[NH+:1]C=C=C[NH-:2] ([1,5] hydrogen shift): broken N2–H3; formed N1–H3; ΔE 37.5 kcal/mol

C(=CN=[CH2:1])=C[NH2:2] → C1=C[N-][CH2:1][NH2+:2]C=1 (ring closure (ring of 6)): formed C1–N2; ΔE 33.5 kcal/mol

N[CH:4]=C=[CH:3][N:2]=[CH2:1] → N[CH2:4]C#[CH:3].[CH:1]#[N:2] (loss of hydrogen cyanide): broken C1–H5, N2–C3; formed C4–H5; ΔE 6.3 kcal/mol

C(N=[CH2:1])=[C:2]=C[NH2:3] → C1=[C:2](/C=N\[CH3:1])[NH:3]1 (rearrangement): broken N3–H4; formed C1–H4, C2–N3; ΔE 37.5 kcal/mol